Calculated relative energies of isomers, kcal/mol (gas phase, no zero-point energy; best shapes found; machine-learned potential, ±0.6 kcal/mol)

isomer,energy
CC1=CCCC(F)=N1,0.0
CC1=CCC2(F)CN12,25.7
C=C/C(C)=N\C(=C)F,27.0
C=C=C(C)/N=C(\C)F,33.8
C=C=N/C(C)=C\CF,36.8

---

isomer,energy
CC(=O)[C@]1(C)ON[C@@H]2CN21,0.0
C=C(ONC1CN1)C(C)=O,16.1
CC(=O)[C@]1(C)O[NH2+][C@@H]2[CH-]N21,66.6